Calculated barriers (gas phase, no zero-point energy; closed-shell steps only; ±0.6 kcal/mol)

# NCCS(=O)(=O)O
→ O=S1(O)(O)CCN1: activation energy 61 kcal/mol
→ NCC=S(=O)(O)O: activation energy 71 kcal/mol  ([1,3] hydrogen shift)
→ CCN.O=S(=O)=O: activation energy 72 kcal/mol
→ NCC=S(=O)=O.O: activation energy 72 kcal/mol  (loss of water)

* * *

# CC(=O)NCS(=O)(=O)O
→ CC1(O)NCS(=O)(=O)O1: activation energy 26 kcal/mol
→ C/C(O)=N/CS(=O)(=O)O: activation energy 31 kcal/mol
→ CC(=O)NC=S(=O)(O)O: activation energy 68 kcal/mol  ([1,3] hydrogen shift)
→ CC1(O)NC=S(=O)(O)O1: activation energy 69 kcal/mol

* * *

# CC(=O)CCS(=O)(=O)O
→ CC1(O)CCS(=O)(=O)O1: activation energy 19 kcal/mol
→ C=C(O)CCS(=O)(=O)O: activation energy 36 kcal/mol
→ CC1(O)CC=S(=O)(O)O1: activation energy 61 kcal/mol
→ CC1=CCS(=O)(O)(O)O1: activation energy 66 kcal/mol
→ CC(=O)CC=S(=O)(O)O: activation energy 69 kcal/mol  ([1,3] hydrogen shift)
→ C.O=C1CCS(=O)(=O)O1: activation energy 69 kcal/mol  (loss of methane)
→ C/C(O)=C/CS(=O)(=O)O: activation energy 76 kcal/mol  ([1,3] hydrogen shift)
→ O=C1CCS(=O)(O)(O)C1: activation energy 80 kcal/mol

* * *

# CC(=O)OCS(=O)(=O)O
→ CC1(O)OCS(=O)(=O)O1: activation energy 26 kcal/mol
→ C=O.CC(=O)OS(=O)O: activation energy 57 kcal/mol  (loss of formaldehyde)
→ C=C1OCS(=O)(O)(O)O1: activation energy 75 kcal/mol
→ CC(=O)OC=S(=O)(O)O: activation energy 75 kcal/mol  ([1,3] hydrogen shift)